Lowest calculated barriers found (gas phase, no zero-point energy; products apart)

product, reaction energy, barrier (kcal/mol)

Reactions of C/C=C(/CCC)SS
C=CC(=S)CCC.S	21.4 ± 0.6	53.3 ± 0.6  (loss of hydrogen sulfide)
CCCC1(CC)SS1	-2.8 ± 0.6	55.4 ± 0.6
CCCC1C(C)S1=S	10.4 ± 0.6	57.3 ± 2.1